Calculated start, saddle point and product (gas phase, electronic energies; from a machine-learned potential, ±2 kJ/mol)

CC(C)(CN)C(=O)F → C=N.CC(C)=C(O)F

Reactant (Å):
C 0.46 -0.52 1.40
C 0.01 0.26 0.17
C -0.87 1.45 0.58
C -0.78 -0.63 -0.81
N -0.05 -1.70 -1.47
C 1.23 0.80 -0.54
O 2.37 0.76 -0.21
F 0.90 1.39 -1.71
H 1.05 0.10 2.07
H 1.07 -1.38 1.13
H -0.42 -0.87 1.94
H -1.78 1.06 1.04
H -1.15 2.05 -0.28
H -0.37 2.08 1.31
H -1.60 -1.07 -0.24
H -1.23 -0.00 -1.58
H 0.42 -2.30 -0.81
H 0.64 -1.33 -2.11

Transition state (Å), 216 kJ/mol above it:
C 0.21 -0.23 1.71
C 0.17 0.61 0.46
C -0.75 1.80 0.48
C -0.79 -1.31 -0.97
N 0.20 -1.77 -1.68
C 1.15 0.46 -0.47
O 1.95 -0.51 -0.63
F 1.17 1.37 -1.49
H 0.53 0.38 2.56
H 0.89 -1.06 1.61
H -0.79 -0.60 1.96
H -1.77 1.49 0.72
H -0.75 2.32 -0.48
H -0.45 2.51 1.25
H -0.89 -1.64 0.05
H -1.62 -0.78 -1.42
H 1.24 -1.42 -1.15
H 0.18 -1.44 -2.64

Product (Å), at 153 kJ/mol:
C 0.28 0.02 2.11
C 0.27 0.93 0.92
C -0.33 2.29 1.09
C -1.03 -2.19 -2.02
N 0.08 -1.81 -2.53
C 0.80 0.53 -0.24
O 1.46 -0.61 -0.46
F 0.77 1.33 -1.33
H 0.82 0.48 2.94
H 0.74 -0.93 1.88
H -0.74 -0.16 2.46
H -1.38 2.22 1.38
H -0.26 2.88 0.18
H 0.19 2.83 1.88
H -1.18 -2.05 -0.96
H -1.83 -2.65 -2.60
H 1.13 -1.00 -1.30
H 0.12 -1.99 -3.53

Changing bonds at start, saddle and product (Å; atoms numbered as listed): C2–C4 1.54, 2.58, 4.48; N5–H17 1.01, 1.22, 1.81; O7–H17 3.68, 1.26, 0.98